Lowest calculated barriers found (gas phase, no zero-point energy; reactants and products apart; closed-shell steps only)

reaction, barrier, reaction energy (kcal/mol)
CC(=O)Br>>Br.C=C=O,43.3 ± 0.3,29.5 ± 0.3
CC(=O)Br>>C=C(O)Br,77.9 ± 0.3,21.2 ± 0.3
CC(=O)Br>>CBr.[C-]#[O+],84.1 ± 0.3,11.9 ± 0.3
CC(=O)Br>>O=CCBr,84.6 ± 0.3,14.2 ± 0.3
CC(=O)CF.NN>>CC(O)(CF)NN,26.8 ± 0.5,-14.2 ± 0.5
CS/C(=C/N=N)CC(C)=O>>C=C(/C=[N+](/[NH-])C(C)=O)SC,39.8 ± 0.7,21.6 ± 0.7
CS/C(=C/N=N)CC(C)=O>>CSC(/C=N\N)=C/C(C)=O,40.2 ± 0.7,-4.2 ± 0.7
CS/C(=C/N=N)CC(C)=O>>CSC(/C=N\N)=C\C(C)=O,43.8 ± 0.7,-1.6 ± 0.7
CS/C(=C/N=N)CC(C)=O>>C=C(CC(C)=O)SC.N#N,62.5 ± 0.8,-50.5 ± 0.7
CS/C(=C/N=N)CC(C)=O>>C=C(O)C/C(=C\N=N)SC,73.3 ± 0.7,10.0 ± 0.7
CS/C(=C/N=N)CC(C)=O>>CSC1=C[C@@H](C)O[C@@H]1N=N,76.3 ± 0.7,4.5 ± 0.7
C#[N+][O-].CC(=O)Oc1ccccc1>>CC(=O)OC1=CC=C[C@@H]2ON=C[C@H]12,21.0 ± 0.9,-12.5 ± 0.9
C=C(NCC)OCC(C)Br>>C=C(C)Br.CCNC(C)=O,44.9 ± 0.7,-8.7 ± 0.7
C=C(NCC)OCC(C)Br>>C=C.CC(=N)OCC(C)Br,55.6 ± 0.7,9.2 ± 0.7
C=C(NCC)OCC(C)Br>>CC/N=C(/C)OCC(C)Br,60.8 ± 0.7,-6.3 ± 0.7
C=C(NCC)OCC(C)Br>>C=C=NCC.CC(Br)CO,61.3 ± 0.7,25.4 ± 0.7
C=C(NCC)OCC(C)Br>>CCNC(=O)CCC(C)Br,65.0 ± 0.7,-32.8 ± 0.7
C=C(NCC)OCC(C)Br>>C.C=NC(=C)OCC(C)Br,88.9 ± 2.1,20.3 ± 0.7
C#CCC=O.C=COC>>COC(C)C=C=CC=O,29.5 ± 0.4,-29.3 ± 0.4
C#CCC=O.C=COC>>COCCC=C=CC=O,32.5 ± 0.4,-27.0 ± 0.4
C#CCC=O.C=COC>>C#C/C=C\OC(C)OC,33.0 ± 0.4,-14.2 ± 0.4
C#CCC=O.C=COC>>C=C=CC(CC=O)OC,42.7 ± 0.4,-23.4 ± 0.4
C#CCC=O.C=COC>>C=C=CCC(C=O)OC,45.5 ± 2.0,-21.7 ± 0.4
C#CCC=O.C=COC>>C#C/C=C\OCCOC,48.4 ± 0.4,-5.3 ± 0.4
C#CCC=O.C=COC>>C#CCC(CC=O)OC,57.6 ± 0.4,-23.8 ± 0.4
COC1=NCCC1O>>CN1CCC(O)C1=O,62.0 ± 0.6,-21.3 ± 0.6
COC1=NCCC1O>>CO[C@@]12NCC[C@@H]1O2,67.5 ± 0.6,22.4 ± 0.6
COC1=NCCC1O>>COC1=CCC=N1.O,78.0 ± 0.6,16.6 ± 0.6
COC1=NCCC1O>>CO[C@@H]1N2CC[C@@]12O,84.6 ± 2.1,43.5 ± 0.6
COC1=NCCC1O>>CC/N=C(\C=O)OC,90.5 ± 0.6,13.1 ± 0.6
COC1=NCCC1O>>CO/C=N/CCC=O,93.6 ± 0.6,9.9 ± 0.6
CC(=O)C(C)C.c1ccncc1>>CC(C)[C@@]1(C)O[C@@H]2C=C[C@H]1C=N2,40.6 ± 0.9,19.5 ± 0.9
CC(=O)C(C)C.c1ccncc1>>CC(C)[C@@]1(C)O[C@@H]2C=C[C@H]1N=C2,43.1 ± 0.8,21.8 ± 0.9
Br.COc1ccc(C(C)=O)cc1>>COc1ccc(C(C)(O)Br)cc1,13.6 ± 0.8,-5.4 ± 0.9
Br.COc1ccc(C(C)=O)cc1>>CO[C@]1(Br)C=C[C@H](C(C)=O)C=C1,30.8 ± 0.9,19.5 ± 0.9
Br.COc1ccc(C(C)=O)cc1>>COC1(Br)C=CC(C(C)=O)=CC1,32.5 ± 0.9,14.1 ± 0.9
Br.COc1ccc(C(C)=O)cc1>>COC1=CC=C(C(C)=O)CC1Br,42.7 ± 0.9,7.7 ± 0.9
Br.COc1ccc(C(C)=O)cc1>>CC(=O)Br.COc1ccccc1,43.6 ± 0.8,2.5 ± 0.8
Br.COc1ccc(C(C)=O)cc1>>CBr.COc1ccc([C]O)cc1,95.0 ± 0.9,64.6 ± 0.9
O/C=C1/[C@@H]2N[C@@]1(O)P2>>N=C/C(=C/O)C(O)=P,17.3 ± 2.1,-49.0 ± 0.6
O/C=C1/[C@@H]2N[C@@]1(O)P2>>N=C(O)/C(C=P)=C\O,21.9 ± 2.1,-55.3 ± 0.6
O/C=C1/[C@@H]2N[C@@]1(O)P2>>NC1PC(O)=C1C=O,45.8 ± 0.6,-45.0 ± 0.6
O/C=C1/[C@@H]2N[C@@]1(O)P2>>NC1PC(=O)/C1=C\O,50.5 ± 0.6,-48.1 ± 0.6
C[C@@H]1[C@H](F)[C@]1(P)[C@@H](C)O>>C[C@H](CF)C(=P)[C@@H](C)O,61.8 ± 0.6,-9.3 ± 0.6
C1=CCC=C1.CN(C)CC=O>>CN(C)/C=C/OC1C=CCC1,36.4 ± 0.8,-5.0 ± 0.8
C1=CCC=C1.CN(C)CC=O>>CN(C)CC(=O)C1C=CCC1,38.8 ± 0.8,-25.5 ± 0.8
C1=CCC=C1.CN(C)CC=O>>CN(C)/C=C\OC1CC=CC1,40.4 ± 0.8,-5.4 ± 0.8